Calculated reactions (electronic energies, gas phase; relative to separate molecules; ±0.02 eV)

CC([CH2:1]S)=[O:2].[CH:3]#[N:4]>>C/C(=[CH:1]/S)[O:2][CH:3]=[NH:4]
broken C1–H5; formed O2–C3, H5–N4
barrier 1.72 eV, reaction energy +0.05 eV

SCC([CH3:1])=[O:2].[CH:3]#[N:4]>>SCC(=[CH2:1])[O:2][CH:3]=[NH:4]
broken C1–H5; formed O2–C3, H5–N4
barrier 1.72 eV, reaction energy +0.24 eV

CC(=O)C[SH:1].[CH:2]#[N:3]>>CC(=O)C[S:1][CH:2]=[NH:3]
broken S1–H4; formed S1–C2, H4–N3
barrier 2.25 eV, reaction energy -0.52 eV